Computed barriers and reaction energies (electronic energies, gas phase; reactants and products apart; closed-shell steps only; machine-learned potential)

reactant: CC[C:1]1([CH2:2][CH3:3])N=[N:4]CN1
product: CC[C:1]1=N[NH:4]CN1.[CH2:2]=[CH2:3]
bonds: broken C1–C2, C3–H5; formed N4–H5
barrier: 60 ± 1 kcal/mol
reaction energy: 25 ± 1 kcal/mol

reactant: CCC1(CC)N=[N:1][CH2:2]N1
product: CCC1(CC)[N-][NH:1][CH:2]=[NH+]1
bonds: broken C2–H3; formed N1–H3
barrier: 62 ± 1 kcal/mol
reaction energy: 24 ± 1 kcal/mol

reactant: CC[C:2]1([CH2:1]C)N=N[CH2:3]N1
product: CC[c:2]1nn[cH:3][nH]1.C[CH3:1]
bonds: broken C1–C2, C3–H4; formed C1–H4
barrier: 65 ± 1 kcal/mol
reaction energy: -10 ± 1 kcal/mol

reactant: C[N:1]1C(=O)CO[P:2]1[OH:3]
product: C[NH:1]C(=O)CO[P:2]=[O:3]
bonds: broken N1–P2, O3–H4; formed N1–H4
barrier: 40 ± 1 kcal/mol
reaction energy: 10 ± 1 kcal/mol

reactant: C[N:1]1C(=[O:2])CO[P:3]1[OH:4]
product: C/[N:1]=C(/CO[P:3]=[O:4])[OH:2]
bonds: broken N1–P3, O4–H5; formed O2–H5
barrier: 49 ± 1 kcal/mol
reaction energy: 23 ± 1 kcal/mol

reactant: OP1OCC(=[O:3])[N:2]1[CH3:1]
product: OP1OCC([O:3][CH3:1])=[N:2]1
bonds: broken C1–N2; formed C1–O3
barrier: 76 ± 1 kcal/mol
reaction energy: 17 ± 1 kcal/mol

reactant: CN1C(=[O:1])[CH2:2]OP1O
product: CN1C([OH:1])=[CH:2]OP1O
bonds: broken C2–H3; formed O1–H3
barrier: 78 ± 1 kcal/mol
reaction energy: 30 ± 1 kcal/mol

reactant: C[N:1]1C(=[O:2])CO[P:3]1O
product: C/[N:1]=C1/CO[P:3](O)[O:2]1
bonds: broken N1–P3; formed O2–P3
barrier: 81 ± 1 kcal/mol
reaction energy: 10 ± 1 kcal/mol

reactant: CN1C(=O)[CH2:1][O:2][P:3]1O
product: CN(C(=O)[CH:1]=[O:2])[PH:3]O
bonds: broken C1–H4, O2–P3; formed P3–H4
barrier: 95 ± 1 kcal/mol
reaction energy: 38 ± 1 kcal/mol

reactant: C=CC(N)(N)[SH:3].CC(P)O[C:2]#[CH:1]
product: C=CC(N)(N)[S:3][C:2](OC(C)P)=[CH2:1]
bonds: broken S3–H4; formed C1–H4, C2–S3
barrier: 38 ± 1 kcal/mol
reaction energy: -45 ± 1 kcal/mol

reactant: CC1=[CH:1]C[NH:2]C=C1
product: CC1=CC=[N:2]C[CH2:1]1
bonds: broken N2–H3; formed C1–H3
barrier: 47 ± 1 kcal/mol
reaction energy: -3 ± 1 kcal/mol

reactant: CC1=C[CH2:1]NC=[CH:2]1
product: CC1=C[CH-:1][NH+]=C[CH2:2]1
bonds: broken C1–H3; formed C2–H3
barrier: 49 ± 1 kcal/mol
reaction energy: 22 ± 1 kcal/mol

reactant: CC1=C[CH2:1][NH:2]C=C1
product: C/C(C=[CH2:1])=C/C=[NH:2]
bonds: broken C1–N2
barrier: 51 ± 1 kcal/mol
reaction energy: 12 ± 1 kcal/mol

reactant: CC1=[CH:1]C[NH:2][CH:3]=C1
product: CC1=C[CH2:3][N:2]2C[CH:1]12
bonds: broken N2–H4; formed C1–N2, C3–H4
barrier: 68 ± 1 kcal/mol
reaction energy: 19 ± 1 kcal/mol

reactant: N#CC(Cl)=[C:1]1[C:2](=O)[CH2:3][C:4]1=O
product: N#CC(Cl)=[C:1]=[C:4]=O.O=[C:2]=[CH2:3]
bonds: broken C1–C2, C3–C4
barrier: 49 ± 1 kcal/mol
reaction energy: 38 ± 1 kcal/mol

reactant: N#CC(Cl)=[C:1]1C(=O)[CH2:2][C:3]1=O
product: N#C/C(Cl)=[CH:1]\C(=O)[CH:2]=[C:3]=O
bonds: broken C1–C3, C2–H4; formed C1–H4
barrier: 72 ± 1 kcal/mol
reaction energy: -8 ± 1 kcal/mol

reactant: O=C1C(=C(Cl)C#[N:1])C(=O)[CH2:2]1
product: O=C1/C(=C(\Cl)C#[NH+:1])C([O-])=[CH:2]1
bonds: broken C2–H3; formed N1–H3
barrier: 76 ± 1 kcal/mol
reaction energy: 36 ± 1 kcal/mol

reactant: N#CC(Cl)=C1C(=O)[CH2:2]C1=[O:1]
product: N#C/C(Cl)=C1/C(=O)[CH:2]=C1[OH:1]
bonds: broken C2–H3; formed O1–H3
barrier: 77 ± 1 kcal/mol
reaction energy: 0 ± 1 kcal/mol

reactant: N#CC(Cl)=C1C(=O)[CH2:1]C1=[O:2]
product: N#C/C(Cl)=C1\C(=O)[CH:1]=C1[OH:2]
bonds: broken C1–H3; formed O2–H3
barrier: 77 ± 1 kcal/mol
reaction energy: 1 ± 1 kcal/mol

reactant: C=C(C)[CH:1](S)/[C:2]([SH:3])=[N:4]/[OH:5]
product: C=C(C)[CH:1](S)[N:4]=[C:2]=[S:3].[OH2:5]
bonds: broken C1–C2, S3–H6, N4–O5; formed C1–N4, O5–H6
barrier: 40 ± 1 kcal/mol
reaction energy: -25 ± 1 kcal/mol

reactant: C[C:2](C(/C(S)=N/O)[SH:3])=[CH2:1]
product: C[C:2]1([CH3:1])C(/C(S)=N/O)[S:3]1
bonds: broken S3–H4; formed C1–H4, C2–S3
barrier: 59 ± 1 kcal/mol
reaction energy: -5 ± 1 kcal/mol

reactant: C[C:2](C(S)/C(=N/O)[SH:3])=[CH2:1]
product: C[C@@H:2]1[C@H](S)/C(=N/O)[S:3][CH2:1]1
bonds: broken S3–H4; formed C1–S3, C2–H4
barrier: 59 ± 2 kcal/mol
reaction energy: -18 ± 1 kcal/mol

reactant: C[C:2](C(S)/[C:3](S)=N/[OH:4])=[CH2:1]
product: C[C:2]1([CH3:1])[C@H](S)[C@:3]1(S)N=[O:4]
bonds: broken O4–H5; formed C1–H5, C2–C3
barrier: 68 ± 1 kcal/mol
reaction energy: 25 ± 1 kcal/mol

reactant: C=C(C)[CH:1](/C(S)=N/[OH:3])[SH:2]
product: C=C(C)/[CH:1]=C(/S)N=[O:3].[SH2:2]
bonds: broken C1–S2, O3–H4; formed S2–H4
barrier: 72 ± 2 kcal/mol
reaction energy: 32 ± 1 kcal/mol